Computed reactions, easiest found (gas phase, no zero-point energy; products apart; closed-shell steps only)

CC1=C[C@@H]2NC[C@H]1O2
→ C=N.Cc1ccoc1: reaction energy 31 ± 2 kJ/mol, barrier 132 ± 2 kJ/mol  (retro-[4+2] cycloaddition)
→ CC1=[C-][C@@H]2[NH2+]C[C@H]1O2: reaction energy 257 ± 2 kJ/mol, barrier 317 ± 3 kJ/mol  (hydrogen shift)
CC(=O)SCC(N)N(C)O
→ CN(O)[C@@H]1CS[C@@](C)(O)N1: reaction energy 15 ± 3 kJ/mol, barrier 192 ± 3 kJ/mol
→ C=C(N)N(C)O.CC(O)=S: reaction energy 99 ± 3 kJ/mol, barrier 247 ± 3 kJ/mol
→ C=NC(N)CSC(C)=O.O: reaction energy -85 ± 3 kJ/mol, barrier 255 ± 3 kJ/mol  (loss of water)
→ C/N=C(\N)CSC(C)=O.O: reaction energy -148 ± 3 kJ/mol, barrier 268 ± 3 kJ/mol  (loss of water)
→ C=C=O.CN(O)C(N)CS: reaction energy 145 ± 3 kJ/mol, barrier 287 ± 3 kJ/mol  (loss of ketene)
CNC(=S)OCO
→ C=O.CNC(=O)S: reaction energy 66 ± 2 kJ/mol, barrier 95 ± 2 kJ/mol  (loss of formaldehyde)
→ C/N=C(/S)OCO: reaction energy 86 ± 2 kJ/mol, barrier 190 ± 2 kJ/mol  ([1,3] hydrogen shift)
→ CNC(=O)SCO: reaction energy -30 ± 2 kJ/mol, barrier 194 ± 2 kJ/mol  ([1,3] shift of a group)
→ CN=C=S.OCO: reaction energy 82 ± 2 kJ/mol, barrier 238 ± 2 kJ/mol
CC(=O)NC1CC=CC(=O)C1
→ CC(=O)NC1C=C(O)C=CC1: reaction energy 44 ± 3 kJ/mol, barrier 289 ± 3 kJ/mol  ([1,3] hydrogen shift)
→ C.O=C=NC1CC=CC(=O)C1: reaction energy 67 ± 3 kJ/mol, barrier 358 ± 3 kJ/mol  (loss of methane)
→ CC(=O)/C=C\C/C=N/C(C)=O: reaction energy 115 ± 3 kJ/mol, barrier 419 ± 3 kJ/mol
→ C/C=C\C(=O)C/C=N/C(C)=O: reaction energy 120 ± 3 kJ/mol, barrier 423 ± 3 kJ/mol
→ CC(=O)NC(C)/C=C\C=C=O: reaction energy 100 ± 3 kJ/mol, barrier 447 ± 3 kJ/mol
CCC1CC=CC(=O)C1
→ C=CCC(=O)C/C=C/C: reaction energy 105 ± 2 kJ/mol, barrier 326 ± 2 kJ/mol
→ CC[C@@]12CC[C@@H]1C(=O)C2: reaction energy 127 ± 2 kJ/mol, barrier 335 ± 8 kJ/mol
→ CCC1C=CC=C(O)C1: reaction energy 46 ± 2 kJ/mol, barrier 365 ± 2 kJ/mol  ([1,5] hydrogen shift)
→ O=C1C[C@H]2CC[C@@H](C1)C2: reaction energy -43 ± 2 kJ/mol, barrier 369 ± 2 kJ/mol
N=NCCCCCN
→ CCCCCN.N#N: reaction energy -225 ± 2 kJ/mol, barrier 227 ± 9 kJ/mol  (loss of nitrogen)
→ N#[N+][CH-]CCCCN.[H][H]: reaction energy 127 ± 2 kJ/mol, barrier 237 ± 2 kJ/mol  (loss of hydrogen)
→ C=CCCN.C=NN: reaction energy 90 ± 2 kJ/mol, barrier 248 ± 3 kJ/mol
→ C=CCCCN=N.N: reaction energy 60 ± 2 kJ/mol, barrier 326 ± 2 kJ/mol  (loss of ammonia)
N#Cc1ccc(C2=CC(=O)OC2([O-])F)cc1
→ N#Cc1ccc(C2(F)C=C([O-])OC2=O)cc1: reaction energy 20 ± 5 kJ/mol, barrier 42 ± 5 kJ/mol  ([1,2] shift of a group)
→ N#Cc1ccc(C2=CC([O-])(F)OC2=O)cc1: reaction energy 7 ± 5 kJ/mol, barrier 74 ± 5 kJ/mol
C[C@@]12CSSC[C@@H]1C2
→ C[C@]1(CS)C[C@H]1C=S: reaction energy 75 ± 2 kJ/mol, barrier 265 ± 9 kJ/mol
→ CC1(C)C=CSSC1: reaction energy -35 ± 2 kJ/mol, barrier 330 ± 9 kJ/mol
→ C=C1CSSCC1C: reaction energy -33 ± 2 kJ/mol, barrier 336 ± 9 kJ/mol
→ C=C1CCCSSC1: reaction energy -24 ± 2 kJ/mol, barrier 359 ± 2 kJ/mol
C=C(NNC)C(O)=C=C=N
→ CN/[NH+]=C(\C)C([O-])=C=C=N: reaction energy 18 ± 3 kJ/mol, barrier 134 ± 3 kJ/mol  ([1,4] hydrogen shift)
→ CN/[NH+]=C1\CC([NH-])=C=C1O: reaction energy 22 ± 3 kJ/mol, barrier 157 ± 3 kJ/mol  (ring closure (ring of 5))
→ CN/[NH+]=C1/CC([NH-])=C=C1O: reaction energy 21 ± 3 kJ/mol, barrier 160 ± 3 kJ/mol  (ring closure (ring of 5))
→ CNNC1=C(O)C(=C=N)C1: reaction energy 12 ± 3 kJ/mol, barrier 171 ± 3 kJ/mol  (ring closure (ring of 4))
→ C=N.CC(=N)C(O)=C=C=N: reaction energy -33 ± 3 kJ/mol, barrier 176 ± 3 kJ/mol
C[C@@]12C[C@@]1(C)C2Cl
→ C=C(C)/C(C)=C/Cl: reaction energy -98 ± 2 kJ/mol, barrier 188 ± 2 kJ/mol
→ C=C1C[C@@H](C)[C@H]1Cl: reaction energy -62 ± 2 kJ/mol, barrier 298 ± 2 kJ/mol
CN(CNS)C(N)O
→ CNCNS.NC=O: reaction energy 11 ± 2 kJ/mol, barrier 166 ± 2 kJ/mol
→ CN(C=N)CNS.O: reaction energy 15 ± 2 kJ/mol, barrier 168 ± 2 kJ/mol  (loss of water)
→ C[NH+](C[N-]S)C(N)O: reaction energy 167 ± 2 kJ/mol, barrier 196 ± 2 kJ/mol  ([1,3] hydrogen shift)
→ CNCNS.N=CO: reaction energy 56 ± 2 kJ/mol, barrier 219 ± 2 kJ/mol
CC#CC(C)(C)PN
→ CC1=C2C(C)(C)[PH]12N: reaction energy 151 ± 2 kJ/mol, barrier 179 ± 2 kJ/mol
→ CC=C=C(C)C.N=P: reaction energy 145 ± 2 kJ/mol, barrier 186 ± 2 kJ/mol
→ C/C=C1/P(N)C1(C)C: reaction energy -20 ± 2 kJ/mol, barrier 237 ± 9 kJ/mol
→ C=C(C)C#CC.NP: reaction energy 116 ± 2 kJ/mol, barrier 251 ± 2 kJ/mol